Calculated reaction path (gas phase, electronic energies; ±3 kJ/mol)

C[C@H](Cl)[C@@H](Cl)N(C)C=N → C/C=C(/Cl)N(C)C=N.Cl (loss of hydrogen chloride)

19
reactant, positions in Å
C 0.38 -1.82 -1.10
C -0.92 -1.13 -0.72
Cl -2.07 -1.23 -2.10
C -0.72 0.35 -0.40
Cl -2.26 1.04 0.30
N 0.41 0.64 0.40
C 0.98 1.97 0.20
C 0.57 0.10 1.67
N -0.18 -0.69 2.32
H 0.17 -2.83 -1.43
H 1.04 -1.85 -0.24
H 0.87 -1.28 -1.91
H -1.42 -1.66 0.09
H -0.60 0.88 -1.34
H 1.92 2.04 0.75
H 0.31 2.76 0.54
H 1.20 2.11 -0.86
H 1.51 0.40 2.12
H -1.07 -0.85 1.86

19
transition state, 241 kJ/mol above the reactant
C 0.12 -2.06 -0.59
C -1.00 -1.12 -0.39
Cl -1.31 -0.41 -2.87
C -0.81 0.24 -0.07
Cl -2.22 1.07 0.64
N 0.45 0.70 0.34
C 0.90 1.97 -0.21
C 0.93 0.30 1.58
N 0.41 -0.52 2.41
H -0.16 -2.86 -1.28
H 0.33 -2.49 0.39
H 1.01 -1.55 -0.93
H -2.02 -1.48 -0.44
H -0.94 0.37 -1.30
H 1.92 2.16 0.11
H 0.26 2.79 0.13
H 0.87 1.93 -1.30
H 1.88 0.76 1.82
H -0.51 -0.84 2.11

19
product, +49 kJ/mol relative to the reactant
C -0.00 -2.12 -0.37
C -1.09 -1.13 -0.09
Cl -0.70 0.16 -3.43
C -0.88 0.15 0.22
Cl -2.24 1.22 0.47
N 0.38 0.72 0.43
C 0.67 2.00 -0.19
C 1.12 0.34 1.55
N 0.87 -0.56 2.41
H -0.23 -2.68 -1.28
H 0.08 -2.83 0.45
H 0.96 -1.62 -0.48
H -2.12 -1.47 -0.14
H -0.99 -0.11 -2.21
H 1.74 2.19 -0.10
H 0.12 2.82 0.28
H 0.42 1.96 -1.25
H 2.03 0.92 1.64
H -0.02 -1.02 2.23

Changing bonds at start, saddle and product (Å; atoms numbered as listed): C2-Cl3 1.79, 2.60, 3.60; C4-H14 1.09, 1.24, 2.45; Cl3-H14 2.68, 1.79, 1.28


C=C1OCON=C1C → C=C(OC=O)C(C)=N

15
reactant, positions in Å
C 1.96 0.06 -0.10
C 0.68 -0.26 -0.34
O 0.38 -1.25 -1.23
C -0.93 -1.72 -1.00
O -1.87 -0.71 -1.12
N -1.68 0.30 -0.17
C -0.46 0.47 0.22
C -0.25 1.55 1.24
H 2.75 -0.49 -0.57
H 2.20 0.88 0.56
H -1.14 -2.45 -1.78
H -0.99 -2.16 0.00
H 0.29 1.17 2.11
H -1.22 1.93 1.56
H 0.33 2.36 0.81

15
transition state, 233 kJ/mol above the reactant
C 1.81 0.23 -0.25
C 0.57 -0.28 -0.18
O 0.32 -1.45 -0.85
C -0.97 -1.68 -1.40
O -1.61 -0.61 -1.88
N -1.66 -0.10 0.72
C -0.48 0.33 0.68
C -0.10 1.52 1.55
H 2.54 -0.24 -0.88
H 2.09 1.09 0.32
H -0.80 -2.38 -2.23
H -1.61 -2.17 -0.66
H 0.69 1.24 2.23
H -0.98 1.83 2.11
H 0.23 2.34 0.92

15
product, -148 kJ/mol relative to the reactant
C 1.71 0.19 -0.29
C 0.52 -0.37 -0.13
O 0.21 -1.54 -0.83
C -0.49 -1.37 -1.97
O -0.83 -0.33 -2.43
N -1.60 -0.57 1.04
C -0.54 0.09 0.81
C -0.30 1.39 1.52
H 2.42 -0.23 -1.00
H 1.99 1.07 0.27
H -0.69 -2.36 -2.41
H -1.61 -1.43 0.50
H 0.58 1.33 2.15
H -1.17 1.60 2.14
H -0.16 2.20 0.81

Changing bonds at start, saddle and product (Å; atoms numbered as listed): C4-H12 1.10, 1.10, 2.72; O5-N6 1.41, 2.66, 3.57; N6-H12 2.56, 2.49, 1.02


CSC(=O)CO.O=P([O-])(O)O → CS.O=C(CO)OP(=O)([O-])O

19
reactant, positions in Å
C 1.38 1.34 1.21
C -0.10 1.37 0.83
O -1.02 1.20 1.59
S -0.37 1.76 -0.91
C -2.17 1.67 -0.89
O 1.67 0.41 2.19
H 1.62 2.34 1.58
H 1.95 1.17 0.29
H -2.51 1.95 -1.89
H -2.47 0.65 -0.66
H -2.57 2.35 -0.15
H 1.49 -0.45 1.76
O 1.13 -1.43 0.44
P 0.32 -2.44 -0.33
O -0.38 -3.56 0.29
O 1.34 -3.01 -1.47
O -0.76 -1.60 -1.21
H 2.14 -2.48 -1.40
H -0.40 -0.72 -1.36

19
transition state, 76 kJ/mol above the reactant
C 1.35 0.90 1.37
C 0.14 0.22 0.74
O -0.95 0.13 1.29
S -0.02 1.43 -1.11
C -1.65 2.08 -0.73
O 1.84 0.13 2.47
H 1.03 1.86 1.76
H 2.12 1.04 0.62
H -2.31 1.99 -1.59
H -2.05 1.49 0.10
H -1.60 3.13 -0.43
H 1.82 -0.78 2.17
O 0.75 -1.04 0.16
P -0.09 -2.16 -0.56
O -0.69 -3.23 0.23
O 1.03 -2.78 -1.52
O -1.08 -1.39 -1.50
H 1.48 -2.08 -2.00
H -0.82 -0.43 -1.57

19
product, +10 kJ/mol relative to the reactant
C 1.22 0.74 1.88
C 0.12 -0.07 1.22
O -1.03 0.27 1.25
S 0.07 1.73 -1.88
C -1.60 2.18 -1.36
O 2.48 0.09 1.93
H 0.90 0.98 2.89
H 1.29 1.67 1.31
H -2.33 1.88 -2.11
H -1.83 1.72 -0.40
H -1.63 3.27 -1.26
H 2.38 -0.69 1.36
O 0.61 -1.15 0.61
P -0.34 -2.19 -0.35
O -1.26 -2.90 0.53
O 0.88 -3.16 -0.76
O -0.72 -1.39 -1.54
H 1.20 -2.85 -1.61
H -0.13 0.40 -1.82

Changing bonds at start, saddle and product (Å; atoms numbered as listed): C2-S4 1.80, 2.21, 3.59; O17-H19 0.96, 1.00, 1.90; C2-O13 3.08, 1.52, 1.33; S4-H19 2.51, 2.08, 1.36